Loss of methanol, calculated barrier and reaction energy (gas phase, no zero-point energy; products apart; closed-shell steps only)

barrier, reaction energy in eV
C/N=C/C(C)(N)OC>>C/N=C/C(C)=N.CO  2.38 ± 0.02  0.56 ± 0.02
CC1(CO)CCC=C1Cl>>CC1=C(Cl)C=CC1.CO  3.34 ± 0.09  0.99 ± 0.03
CC(CO)NS>>C/C=N/S.CO  4.36 ± 0.02  0.86 ± 0.02
CO[C@H](O)[C@H](C)[C@H](C)Cl>>CO.C[C@@H](C=O)[C@H](C)Cl  2.18 ± 0.03  0.70 ± 0.03
C[SiH2]N(C)CO>>C=N[SiH2]C.CO  3.80 ± 0.02  1.14 ± 0.02
COC1C=CNC=C1>>CO.c1ccncc1  2.46 ± 0.02  -0.46 ± 0.03
CC1(CO)CCN1>>CC1=NCC1.CO  3.64 ± 0.09  0.98 ± 0.02
CO/C(C=N)=C\N>>CO.N=C=C=CN  4.15 ± 0.02  1.58 ± 0.02
COC(=C[SiH3])OC>>CO.COC#C[SiH3]  3.48 ± 0.02  1.69 ± 0.02
CO[C@]1(Cl)CS[C@H]2C(=O)[C@H]21>>CO.O=C1[C@H]2C(Cl)=CS[C@@H]12  3.22 ± 0.03  0.84 ± 0.03
COC(=O)C(Cl)(OC)OO>>CO.COC1(Cl)OOC1=O  2.34 ± 0.03  1.11 ± 0.03
CO/C(NN)=C(\F)Cl>>CO.NN=C=C(F)Cl  2.80 ± 0.02  1.19 ± 0.02